Loss of hydrogen chloride: 10 computed examples (gas phase, no zero-point energy; reactants and products apart; closed-shell steps only; machine-learned potential)

(reaction energy, barrier; kJ/mol)
OC(Cl)Cc1ccc(F)cc1>>Cl.O=CCc1ccc(F)cc1  53 ± 3  149 ± 3
COCC(C)Cl>>CC1COC1.Cl  88 ± 2  349 ± 2
OC(Cl)CBr>>Cl.O/C=C/Br  93 ± 1  216 ± 1
C#CCC(Cl)CC(F)(F)F>>C#C/C=C\CC(F)(F)F.Cl  61 ± 3  251 ± 3
CP1CCCC(C)(Cl)C1>>C=C1CCCP(C)C1.Cl  84 ± 3  204 ± 3
NCC(Cl)CCl>>Cl.N/C=C/CCl  61 ± 2  260 ± 2
N#CCCC(Cl)c1ccco1>>Cl.N#CC/C=C/c1ccco1  58 ± 3  208 ± 3
ClCCC1CCC1>>C1C[C@@H]2C[C@H]1C2.Cl  36 ± 2  329 ± 2
CC(O)Cl.c1cc[nH]c1>>C1=CN=CC1.CC=O.Cl  117 ± 3  113 ± 3
CC(Cl)CF>>C/C=C/F.Cl  82 ± 1  267 ± 1